Easiest reactions found, calculated (gas phase, no zero-point energy; reactants and products apart; from a machine-learned potential)

Reactions of CNC.O=CC1CS1

| product | barrier (kcal/mol) | reaction energy (kcal/mol) |
|---|---|---|
| CN(C)[C@@H](O)[C@H]1CS1 | 24 ± 1 | -17 ± 1 |

---

Reactions of CBC.CS(=O)(=O)C1CS1

| product | barrier (kcal/mol) | reaction energy (kcal/mol) |
|---|---|---|
| CB(C)O[SH](C)(=O)C1CS1 | 26 ± 1 | +11 ± 1 |
| C1CS1.CB(C)OS(C)=O | 47 ± 1 | -37 ± 1 |
| C[BH-](C)[S+]1CC1=S(C)(=O)O | 63 ± 1 | +37 ± 1 |

---

Reactions of C1CS1.CBC

| product | barrier (kcal/mol) | reaction energy (kcal/mol) |
|---|---|---|
| CB(C)C1CS1.[H][H] | 26 ± 1 | -4 ± 1 |
| CBC(C)CS | 39 ± 1 | -19 ± 1 |
| C[S+]1C[B-]1(C)C | 52 ± 1 | -33 ± 1 |

---

Reactions of BrC1CS1.CBC

| product | barrier (kcal/mol) | reaction energy (kcal/mol) |
|---|---|---|
| CB(C)[C@@H]1S[C@@H]1Br.[H][H] | 32 ± 1 | -1 ± 1 |
| C1CS1.CB(C)Br | 43 ± 1 | -37 ± 1 |
| CSC(Br)B(C)C | 53 ± 1 | -38 ± 1 |

---

Reactions of CBC.Nc1ccc(C2CS2)cc1

| product | barrier (kcal/mol) | reaction energy (kcal/mol) |
|---|---|---|
| CB(C)[C@]1([C@@H]2CS2)C=C[C@@H](N)C=C1 | 39 ± 1 | +8 ± 1 |

---

Reactions of CBC.c1coc(C2CS2)c1

| product | barrier (kcal/mol) | reaction energy (kcal/mol) |
|---|---|---|
| CB(C)[C@@H]1CC=C([C@@H]2CS2)O1 | 12 ± 1 | -16 ± 1 |
| CB(C)[C@@H]1C=C[C@@H]([C@@H]2CS2)O1 | 28 ± 1 | -12 ± 1 |
| CBC[C@@H]1C=C[C@@H]([C@@H]2CS2)O1 | 53 ± 1 | -3 ± 1 |
| C[BH-](C)/[S+]=C/C=C1\CC=CO1 | 76 ± 2 | -3 ± 1 |
| C[BH-](C)[O+]1CC=C/C1=C1/CS1 | 88 ± 1 | +15 ± 1 |